Calculated reaction energies (gas phase, electronic energies; reactants and products apart; closed-shell steps only)

reactant: C=CCPC=C.C=COC(=S)Cl
product: C=CC/P=C/CC(C)OC(=S)Cl
reaction energy: -132 ± 4 kJ/mol

reactant: C=CCPC=C.C=COC(=S)Cl
product: C=COC(Cl)SC/C=C/PC=C
reaction energy: -43 ± 4 kJ/mol


reactant: O=C1C/C1=C/Cl.S=C=C=CCl
product: [O-]C1=C(C(Cl)/C(C#[S+])=C/Cl)C1
reaction energy: +35 ± 9 kJ/mol

reactant: O=C1C/C1=C/Cl.S=C=C=CCl
product: S=C=C1[C@@H](Cl)C2=C(C2)O[C@H]1Cl
reaction energy: -80 ± 3 kJ/mol

reactant: O=C1C/C1=C/Cl.S=C=C=CCl
product: S=C1/C(=C\Cl)OC2=C(C2)C1Cl
reaction energy: -75 ± 3 kJ/mol


reactant: CP1CS[C@@H]2C[C@@H]21
product: C=C1CSCP1C
reaction energy: -27 ± 2 kJ/mol

reactant: CP1CS[C@@H]2C[C@@H]21
product: C=C1CP(C)CS1
reaction energy: -47 ± 2 kJ/mol

reactant: CP1CS[C@@H]2C[C@@H]21
product: CC1=CP(C)CS1
reaction energy: -61 ± 2 kJ/mol

reactant: CP1CS[C@@H]2C[C@@H]21
product: CC1C=P(C)=CS1
reaction energy: +160 ± 2 kJ/mol

reactant: CP1CS[C@@H]2C[C@@H]21
product: CCC1C=PCS1
reaction energy: -21 ± 2 kJ/mol


reactant: C=CCC(=O)/N=C\C(N)=O
product: C=CCC(N=C=O)C(N)=O
reaction energy: -67 ± 3 kJ/mol

reactant: C=CCC(=O)/N=C\C(N)=O
product: C=CC/C(O)=N/C1NC1=O
reaction energy: +155 ± 3 kJ/mol

reactant: C=CCC(=O)/N=C\C(N)=O
product: C=CCC1(O)N=CC(=O)N1
reaction energy: -12 ± 3 kJ/mol

reactant: C=CCC(=O)/N=C\C(N)=O
product: NC1(O)C=NC(=O)C=CC1
reaction energy: +29 ± 3 kJ/mol


reactant: CC(N)=C1CC(F)C1
product: C/C(N)=C1\C=CC1.F
reaction energy: +73 ± 2 kJ/mol

reactant: CC(N)=C1CC(F)C1
product: CC(=N)[C@H]1C[C@@H](F)C1
reaction energy: -17 ± 2 kJ/mol

reactant: CC(N)=C1CC(F)C1
product: C[C@@]1(N)[C@@H]2[C@H](F)C[C@@H]21
reaction energy: +51 ± 2 kJ/mol

reactant: CC(N)=C1CC(F)C1
product: C=C([NH3+])[C-]1CC(F)C1
reaction energy: +275 ± 2 kJ/mol

reactant: CC(N)=C1CC(F)C1
product: C.N=C=C1CC(F)C1
reaction energy: +125 ± 2 kJ/mol


reactant: OCCc1ccc(Br)cc1
product: C=C1C=CC(Br)=CC1.C=O
reaction energy: +214 ± 3 kJ/mol

reactant: OCCc1ccc(Br)cc1
product: BrC1=CCC2(C=C1)CCO2
reaction energy: +175 ± 3 kJ/mol

reactant: OCCc1ccc(Br)cc1
product: BrC1=CC=C2CCOC2C1
reaction energy: +101 ± 3 kJ/mol

reactant: OCCc1ccc(Br)cc1
product: O[C@@H]1C[C@]12C=C[C@@H](Br)C=C2
reaction energy: +154 ± 3 kJ/mol

reactant: OCCc1ccc(Br)cc1
product: BrC1=C[C@@H]2OCC[C@H]2C=C1
reaction energy: +131 ± 3 kJ/mol

reactant: OCCc1ccc(Br)cc1
product: C=O.Cc1ccc(Br)cc1
reaction energy: +80 ± 3 kJ/mol


reactant: O=C1CN=C(Br)C1
product: C=C(Br)/N=C\C=O
reaction energy: +126 ± 2 kJ/mol

reactant: O=C1CN=C(Br)C1
product: OC1=CC(Br)=NC1
reaction energy: +23 ± 2 kJ/mol

reactant: O=C1CN=C(Br)C1
product: O=C1CN2[C@H](Br)[C@H]12
reaction energy: +174 ± 2 kJ/mol

reactant: O=C1CN=C(Br)C1
product: C=N/C(Br)=C\C=O
reaction energy: +93 ± 2 kJ/mol

reactant: O=C1CN=C(Br)C1
product: OC1=CN=C(Br)C1
reaction energy: +44 ± 2 kJ/mol

reactant: O=C1CN=C(Br)C1
product: Br.O=C1C=C=NC1
reaction energy: +316 ± 2 kJ/mol

reactant: O=C1CN=C(Br)C1
product: O=C1CN=C1CBr
reaction energy: +103 ± 2 kJ/mol


reactant: N#CCC(=O)/N=C\S
product: N#CC/C(O)=N/C=S
reaction energy: +2 ± 2 kJ/mol

reactant: N#CCC(=O)/N=C\S
product: C=C=NC(S)N=C=O
reaction energy: +93 ± 2 kJ/mol